Computed reactions, easiest found (gas phase, no zero-point energy; relative to separate molecules; products apart, ions in contact; closed-shell steps only; from a machine-learned potential)

**[O-]C1=CC[NH+]=C1**
- C=CC(=O)C=N: Ea = 21.8 ± 0.4 kcal/mol; reaction energy -13.7 ± 0.4 kcal/mol  (ring opening)
- [O-]C1=C[NH+]=CC1: Ea = 27.6 ± 0.5 kcal/mol; reaction energy -7.4 ± 0.5 kcal/mol  ([1,5] hydrogen shift)
- [O-]C1=C[NH2+]C=C1: Ea = 47.0 ± 0.5 kcal/mol; reaction energy 15.7 ± 0.4 kcal/mol  ([1,5] hydrogen shift)

* * *

**CC(C)C(=O)P(C)CNN**
- CPCNNC(=O)C(C)C: Ea = 52.9 ± 0.7 kcal/mol; reaction energy -13.0 ± 0.7 kcal/mol
- C=N.CC(C)C(=O)P(C)N: Ea = 58.1 ± 0.7 kcal/mol; reaction energy -13.4 ± 0.7 kcal/mol
- CC(C)C(=O)P(C)C=N.N: Ea = 67.2 ± 0.7 kcal/mol; reaction energy -11.4 ± 0.7 kcal/mol  (loss of ammonia)
- C=[PH](C)C(=O)C(C)C.N=N: Ea = 68.3 ± 0.7 kcal/mol; reaction energy 54.1 ± 0.7 kcal/mol
- CC(C)=C(O)P(C)CNN: Ea = 72.5 ± 0.7 kcal/mol; reaction energy 8.4 ± 0.7 kcal/mol  ([1,3] hydrogen shift)

* * *

**NC1(Cl)C=C=CCC1**
- Cl.N=C1C=C=CCC1: Ea = 18.6 ± 0.6 kcal/mol; reaction energy 12.9 ± 0.6 kcal/mol  (loss of hydrogen chloride)
- C#CCCCC(=N)Cl: Ea = 46.0 ± 0.6 kcal/mol; reaction energy -14.8 ± 0.6 kcal/mol
- C=C=CC/C=C(\N)Cl: Ea = 59.7 ± 0.6 kcal/mol; reaction energy -7.2 ± 0.6 kcal/mol

* * *

**OCC1=C=COCC1O**
- C#C/C(=C\O)CO.C=O: Ea = 34.9 ± 0.4 kcal/mol; reaction energy 1.1 ± 0.4 kcal/mol  (retro-[4+2] cycloaddition)
- C#C/C(=C/O)CO.C=O: Ea = 37.8 ± 0.4 kcal/mol; reaction energy 1.0 ± 0.4 kcal/mol  (retro-[4+2] cycloaddition)
- C=CO.O=CC#CCO: Ea = 40.8 ± 0.4 kcal/mol; reaction energy 3.8 ± 0.4 kcal/mol  (retro-[4+2] cycloaddition)
- O=CCOCC#CCO: Ea = 45.0 ± 0.4 kcal/mol; reaction energy -7.3 ± 0.4 kcal/mol
- C#C[C@H](CO)[C@H](O)C=O: Ea = 49.7 ± 0.4 kcal/mol; reaction energy -23.1 ± 0.4 kcal/mol
- OC1COCC2=C1CO2: Ea = 76.1 ± 0.5 kcal/mol; reaction energy -16.8 ± 0.4 kcal/mol
- COC=C=C(C=O)CO: Ea = 85.2 ± 0.4 kcal/mol; reaction energy -17.9 ± 0.4 kcal/mol
- C=O.OC1C=C=COC1: Ea = 94.6 ± 0.4 kcal/mol; reaction energy 23.6 ± 0.4 kcal/mol  (loss of formaldehyde)

* * *

**N/N=C(/O)CCl.NC(N)=CCF**
- N/N=C(/O)CCl.N=C(N)CCF: Ea = 12.5 ± 0.8 kcal/mol; reaction energy -7.5 ± 0.8 kcal/mol

* * *

**CC[C@H]1C[C@@]1(C)CCl**
- C=C(CC)C(C)CCl: Ea = 68.2 ± 0.6 kcal/mol; reaction energy -4.6 ± 0.6 kcal/mol
- CC/C(C)=C(\C)CCl: Ea = 69.0 ± 2.1 kcal/mol; reaction energy -6.0 ± 0.6 kcal/mol
- C/C=C/CC(C)CCl: Ea = 76.2 ± 2.1 kcal/mol; reaction energy -5.6 ± 0.6 kcal/mol
- C/C=C/C(C)(C)CCl: Ea = 77.5 ± 2.1 kcal/mol; reaction energy -6.7 ± 0.6 kcal/mol
- C=C(CCl)C(C)CC: Ea = 79.3 ± 2.1 kcal/mol; reaction energy -4.0 ± 0.6 kcal/mol

* * *

**CC(=S)OCS.N=C=NC=O**
- CC1(OCS)OC=NC(=N)S1: Ea = 18.9 ± 0.8 kcal/mol; reaction energy -10.6 ± 0.8 kcal/mol  ([4+2] cycloaddition)
- CC(=S)OC(S)C(=N)/N=C\O: Ea = 54.1 ± 0.8 kcal/mol; reaction energy -18.3 ± 0.8 kcal/mol  (addition)
- C=C(OCS)SOCN=C=N: Ea = 63.2 ± 0.8 kcal/mol; reaction energy 28.0 ± 0.8 kcal/mol  (addition)

* * *

**[CH2+]/C=C/C(C)(C)C**
- C=CC(C)[C+](C)C: Ea = 3.0 ± 0.3 kcal/mol; reaction energy -4.3 ± 0.3 kcal/mol  ([1,2] shift of a group)
- C=CCC[C+](C)C: Ea = 18.4 ± 0.3 kcal/mol; reaction energy -1.0 ± 0.3 kcal/mol

* * *

**C[C@]1(N)[C@@H](Br)[C@H]1CCBr**
- CC(=[NH2+])/C=C\CCBr.[Br-]: Ea = 25.8 ± 0.6 kcal/mol; reaction energy -6.7 ± 0.7 kcal/mol  (loss of bromide)
- C=C(N)C(CBr)CCBr: Ea = 56.5 ± 0.6 kcal/mol; reaction energy -10.3 ± 0.6 kcal/mol
- Br.C=C[C@@H]1[C@H](Br)[C@]1(C)N: Ea = 59.1 ± 0.7 kcal/mol; reaction energy 21.7 ± 0.7 kcal/mol  (loss of hydrogen bromide)

* * *

**CC(CBr)OP.FC1=C2[C@H]1[C@H]2F**
- C[C@@H](CBr)OP[C@@H]1C(F)=C[C@H]1F: Ea = 1.3 ± 0.8 kcal/mol; reaction energy -80.0 ± 0.8 kcal/mol
- C[C@H](OP)[C@H](Br)[C@@H]1C(F)=C[C@H]1F: Ea = 14.7 ± 0.8 kcal/mol; reaction energy -77.3 ± 0.8 kcal/mol

* * *

**BN(C)CCl.CC1(F)CO1**
- CC(F)COBN(C)CCl: Ea = 38.8 ± 0.7 kcal/mol; reaction energy -65.5 ± 0.7 kcal/mol

* * *

**CCC=C=S.P[C@H]1C[C@@H]1Cl**
- CC/C=C\SP[C@H]1C[C@@H]1Cl: Ea = 34.0 ± 0.7 kcal/mol; reaction energy -38.1 ± 0.7 kcal/mol  (addition)
- CC/C=C/SP[C@H]1C[C@@H]1Cl: Ea = 38.6 ± 0.7 kcal/mol; reaction energy -36.9 ± 0.7 kcal/mol  (addition)
- CC[C@H]1C(=S)[C@@H](Cl)C[C@@H]1P: Ea = 49.6 ± 0.7 kcal/mol; reaction energy -53.1 ± 0.7 kcal/mol
- CCCC(=S)[C@]1(Cl)C[C@@H]1P: Ea = 51.6 ± 0.7 kcal/mol; reaction energy -28.6 ± 0.7 kcal/mol  (addition)